Calculated relative energies of isomers, kcal/mol (electronic energies, gas phase; best shapes found; from a machine-learned potential, ±0.6 kcal/mol)

| isomer | energy |
|---|---|
| CC(C=O)C(C)(C)F | 0.0 |
| C/C(=C/O)C(C)(C)F | 6.0 |
| C/C(=C\O)C(C)(C)F | 7.4 |
| C[C@H]1[C@H](O)C[C@]1(C)F | 11.4 |